Computed reactions, easiest found (gas phase, no zero-point energy; products apart; closed-shell steps only)

FC(F)(F)c1ccc(CCS)cc1
  C=C1C=CC(C(F)(F)F)=CC1.C=S   activation energy 2.66 ± 0.04 eV, reaction energy 2.52 ± 0.04 eV
  FC(F)(F)C1=CCC2(C=C1)CCS2   activation energy 2.79 ± 0.10 eV, reaction energy 1.30 ± 0.04 eV

* * *

C[Si](C)(C)CCCN
  C.C[Si]1(C)CCCN1   activation energy 2.55 ± 0.02 eV, reaction energy -0.34 ± 0.02 eV  (loss of methane)
  CCCN[Si](C)(C)C   activation energy 2.61 ± 0.02 eV, reaction energy -0.65 ± 0.02 eV
  C=CC[Si](C)(C)C.N   activation energy 3.19 ± 0.02 eV, reaction energy 0.55 ± 0.02 eV  (loss of ammonia)
  C=N.CC[Si](C)(C)C   activation energy 3.63 ± 0.09 eV, reaction energy 0.94 ± 0.02 eV
  C=[Si](C)C.CCCN   activation energy 4.01 ± 0.03 eV, reaction energy 2.24 ± 0.02 eV
  C.C=[Si](C)CCCN   activation energy 4.05 ± 0.02 eV, reaction energy 2.24 ± 0.02 eV  (loss of methane)
  C.C[Si](C)=CCCN   activation energy 4.06 ± 0.02 eV, reaction energy 2.17 ± 0.02 eV  (loss of methane)
  C[Si](C)(C)CCC=N.[H][H]   activation energy 4.52 ± 0.02 eV, reaction energy 1.27 ± 0.02 eV  (loss of hydrogen)
  C=CN.C[Si](C)(C)C   activation energy 4.85 ± 0.03 eV, reaction energy 0.68 ± 0.02 eV
  CC(N)C[Si](C)(C)C   activation energy 4.93 ± 0.02 eV, reaction energy -0.13 ± 0.02 eV
  CC[Si](C)(C)CCN   activation energy 5.23 ± 0.09 eV, reaction energy 0.12 ± 0.02 eV